Calculated reaction energies (electronic energies, gas phase; products apart, ions in contact; closed-shell steps only; from a machine-learned potential)

reactant: FOC1CO1
product: O=COCF
reaction energy: -454 ± 2 kJ/mol

reactant: FOC1CO1
product: C=[O+]C=O.[F-]
reaction energy: 49 ± 8 kJ/mol


reactant: O=c1ccoc(OC(F)(F)F)c1
product: OC1=C=C(OC(F)(F)F)OC=C1
reaction energy: 178 ± 4 kJ/mol

reactant: O=c1ccoc(OC(F)(F)F)c1
product: C#C.O=C=CC(=O)OC(F)(F)F
reaction energy: 178 ± 4 kJ/mol

reactant: O=c1ccoc(OC(F)(F)F)c1
product: C#COC(F)(F)F.O=C=CC=O
reaction energy: 291 ± 4 kJ/mol


reactant: CCC1C=COCC1
product: C=C.CC/C=C/C=O
reaction energy: 113 ± 2 kJ/mol

reactant: CCC1C=COCC1
product: C1=CCOCC1.C=C
reaction energy: 132 ± 1 kJ/mol

reactant: CCC1C=COCC1
product: CC[C@@H]1CC[C@@H]1C=O
reaction energy: 36 ± 1 kJ/mol

reactant: CCC1C=COCC1
product: C=CC(CC)CC=O
reaction energy: 26 ± 1 kJ/mol

reactant: CCC1C=COCC1
product: C=CC(/C=C\O)CC
reaction energy: 57 ± 1 kJ/mol

reactant: CCC1C=COCC1
product: C1C[C@@H]2CC[C@@H](C2)O1
reaction energy: -42 ± 1 kJ/mol

reactant: CCC1C=COCC1
product: C#CC(CC)CCO
reaction energy: 117 ± 1 kJ/mol


reactant: C=C1CNN([SiH3])C1(C)C
product: C=C1[CH-]N[NH+]([SiH3])C1(C)C
reaction energy: 261 ± 3 kJ/mol